Loss of ethylene, calculated (gas phase, electronic energies; products apart; closed-shell steps only; ±3 kJ/mol)

(reaction energy, barrier; kJ/mol)
C#C/C(C)=C(\F)SCC>>C#CC(C)C(F)=S.C=C  98  197
C/C=C(\OCC)C(C)=O>>C=C.CCC(=O)C(C)=O  36  206
CCO/C(O)=N/C=O>>C=C.O=CNC(=O)O  21  189
C=C(N)C(=C)SCC>>C=C.C=C(N)C(C)=S  81  189
CCNC#CC1(O)CCO1>>C=C.N=C=CC1(O)CCO1  26  201
CCOCC(O)(Cl)CCl>>C=C.OCC(O)(Cl)CCl  70  291